Halogen transfer: 9 computed examples (gas phase, no zero-point energy; relative to the pair in contact; products in contact; ±0.6 kcal/mol)

(barrier, reaction energy; kcal/mol)
C/C=C/CF.C=[O+]C | COCF.[CH2+]/C=C/C | 4.6 | 0.0
C/C=C\C(F)F.C[C+](C)C | C/C=C\[CH+]F.CC(C)(C)F | 5.6 | 1.0
C/C=C/CF.CC#[O+] | CC(=O)F.[CH2+]/C=C/C | 5.9 | -6.3
C/C=C/C(F)F.C=[O+]C | C/C=C/[CH+]F.COCF | 9.4 | 3.1
C=C(C)C(F)F.C=[O+]C | C=C(C)[CH+]F.COCF | 10.8 | 7.5
C=C(C)CF.C=[O+]C | C=C([CH2+])C.COCF | 11.6 | 8.1
C=C(C)C(F)(F)F.C=[OH+] | C=C(C)[C+](F)F.OCF | 12.5 | 4.6
C=C(C)C(F)(F)F.CC#[O+] | C=C(C)[C+](F)F.CC(=O)F | 16.2 | 4.2
C=C(C)OC(F)(F)F.CC#[O+] | C=C(C)[O+]=C(F)F.CC(=O)F | 16.5 | 2.4